[1,3] shift of a group: 10 computed examples (electronic energies, gas phase; closed-shell steps only; from a machine-learned potential)

reaction energy in kJ/mol
ClC#CCC1(Cl)C=NOC1>>ClC#CCC1=CN(Cl)OC1  +143 ± 3
COC(C)O/C=C\CO>>CO[C@@H](C)[C@H](C=O)CO  -46 ± 2
CN(Br)C(=O)C#CF>>CN(Br)C(F)=C=C=O  -73 ± 2
CN(N)C1(N=S)CS1>>CN(N)C1=NSSC1  -188 ± 9
CSC(=O)C(C)B(C)N>>COC(=S)C(C)B(C)N  +56 ± 3
CB(C)CC=C=S>>C=CC(=S)B(C)C  -33 ± 2
CC#CC(C)(CCC)OC>>CCCC(=C=C(C)C)OC  -12 ± 2
CN(O)C(S)=C=N>>C/N=C(\S)C(=N)O  -278 ± 2
Fc1ccon1>>O=CC1N=C1F  +78 ± 2
CC#Cc1ccon1>>CC#CC1=NC1C=O  +68 ± 2